Isomers, calculated energies in kcal/mol (gas phase, no zero-point energy; best shapes found; machine-learned potential, ±0.6 kcal/mol)

| isomer | energy |
|---|---|
| O=C1C=C(F)CSCO1 | 0.0 |
| OC1=CC(F)=CSCO1 | 10.8 |
| C=[S+]/C=C(F)\C=C(/[O-])O | 27.4 |
| OC1(/C=C(/F)C=S)CO1 | 40.1 |
| O[C@]12C=C(F)[C@@H]1SCO2 | 62.5 |

| isomer | energy |
|---|---|
| Oc1cc([SiH3])ccn1 | 0.0 |
| O=c1cc([SiH3])cc[nH]1 | 0.4 |
| O=C1CC([SiH3])=CC=N1 | 23.4 |
| O[C@H]1C=C2[SiH2][C@@H]2C=N1 | 63.1 |
| OC1=NC([SiH3])C=C=C1 | 71.9 |

| isomer | energy |
|---|---|
| CCSC(OC=N)C(=N)N | 0.0 |
| CCSC1OCNN=C1N | 17.3 |
| C=N/N=C(/N)C(O)SCC | 19.8 |
| CCSC1OCNNC1=N | 24.3 |
| CCSCOCNN=C=N | 49.9 |
| CCSC1=C(N)[N-][NH2+]CO1 | 54.3 |
| CC[SH+][CH-]OCNN=C=N | 107.5 |

| isomer | energy |
|---|---|
| C=C(C)CCCC#N | 0.0 |
| CC1=CCC2CN2C1 | 22.6 |
| C=C1CCC2(CN2)C1 | 22.6 |
| C=C(C)CCC1=NC1 | 40.6 |
| C=C(C)CN1CC1=C | 50.7 |